Computed reactant, transition state and product (gas phase, no zero-point energy; from a machine-learned potential, ±2 kJ/mol)

C1=C2CCC2N1 → N=CC1=CCC1 (ring opening)

13
reactant, positions in Å
C -0.266 -1.499 0.655
C -0.589 -0.670 -0.386
C -1.214 0.715 -0.401
C 0.220 1.194 -0.002
C 0.846 -0.191 -0.397
N 1.114 -1.146 0.697
H -0.802 -2.034 1.425
H -2.012 0.912 0.309
H -1.508 1.054 -1.393
H 0.612 2.045 -0.554
H 0.310 1.360 1.069
H 1.518 -0.216 -1.248
H 1.835 -1.846 0.572

13
transition state, 92 kJ/mol above the reactant
C -0.227 -1.587 0.567
C -0.523 -0.578 -0.331
C -1.206 0.785 -0.300
C 0.256 1.380 -0.189
C 0.780 -0.015 -0.486
N 1.068 -1.333 0.921
H -0.799 -2.422 0.955
H -1.865 0.987 0.541
H -1.696 1.075 -1.227
H 0.543 2.184 -0.866
H 0.471 1.672 0.838
H 1.601 -0.307 -1.126
H 1.660 -2.164 1.049

13
product, -150 kJ/mol relative to the reactant
C -0.042 -1.689 0.557
C 0.031 -0.303 0.110
C -1.028 0.772 -0.044
C 0.142 1.685 -0.533
C 1.036 0.488 -0.313
N 1.002 -2.424 0.611
H -1.034 -2.051 0.839
H -1.505 1.099 0.878
H -1.793 0.572 -0.794
H 0.055 2.022 -1.565
H 0.344 2.544 0.104
H 2.094 0.320 -0.447
H 0.762 -3.354 0.944

Changing bonds at start, saddle and product (Å; atoms numbered as listed): C5–N6 1.48, 1.95, 3.05


CCC(C)SCP(O)F → CCC(C)[S+]1CP1[O-].F (loss of hydrogen fluoride)

21
reactant, positions in Å
C 0.963 1.414 -2.077
C 1.617 0.261 -1.330
C 0.877 -0.154 -0.062
C 1.719 -1.081 0.800
S -0.690 -0.947 -0.553
C -1.628 -0.756 0.980
P -2.248 0.964 1.115
O -3.099 0.881 2.488
F -3.418 0.805 0.040
H 1.549 1.691 -2.951
H 0.884 2.291 -1.433
H -0.040 1.153 -2.407
H 1.715 -0.610 -1.984
H 2.632 0.541 -1.039
H 0.612 0.746 0.500
H 2.620 -0.563 1.135
H 1.179 -1.421 1.682
H 2.016 -1.959 0.228
H -2.469 -1.451 0.934
H -1.012 -1.007 1.845
H -3.630 0.083 2.588

21
transition state, 204 kJ/mol above the reactant
C 0.846 1.407 -2.111
C 1.575 0.301 -1.363
C 0.919 -0.110 -0.047
C 1.817 -1.044 0.747
S -0.686 -0.888 -0.427
C -1.457 -0.820 1.205
P -2.108 0.874 1.457
O -3.181 0.784 2.549
F -3.745 0.425 0.410
H 1.402 1.697 -3.001
H 0.736 2.290 -1.481
H -0.148 1.091 -2.418
H 1.675 -0.586 -1.996
H 2.592 0.624 -1.127
H 0.705 0.792 0.534
H 2.743 -0.533 1.015
H 1.347 -1.387 1.668
H 2.067 -1.921 0.150
H -2.268 -1.546 1.248
H -0.740 -1.059 1.993
H -3.939 0.490 1.493

21
product, 96 kJ/mol relative to the reactant
C 0.912 1.846 -1.595
C 1.573 0.540 -1.177
C 1.000 -0.082 0.093
C 1.798 -1.293 0.543
S -0.731 -0.565 -0.232
C -1.381 -0.702 1.462
P -1.874 1.048 1.155
O -3.326 1.062 0.805
F -4.329 -1.247 0.459
H 1.417 2.265 -2.464
H 0.958 2.579 -0.791
H -0.134 1.701 -1.853
H 1.512 -0.193 -1.985
H 2.637 0.706 -0.992
H 0.964 0.671 0.884
H 2.815 -0.988 0.791
H 1.363 -1.768 1.421
H 1.847 -2.033 -0.256
H -2.196 -1.420 1.483
H -0.592 -0.907 2.177
H -4.084 -0.339 0.572

Changing bonds at start, saddle and product (Å; atoms numbered as listed): P7–F9 1.60, 1.99, 3.43; O8–H21 0.96, 1.33, 1.61; S5–P7 2.98, 2.95, 2.42; F9–H21 2.66, 1.10, 0.95